Calculated reaction energies (electronic energies, gas phase; reactants and products apart; from a machine-learned potential, ±0.7 kcal/mol)

Reactions of C=CC(=N)C(C)/N=C(/C)S
* C=CC(=[NH2+])C(C)/N=C(/C)[S-], energy change +7.7 kcal/mol  ([1,6] hydrogen shift)
* C/C=N/C(C)=S.C=CC=N, energy change +20.8 kcal/mol
* C/C=N/C(C)(S)CC=C=N, energy change +12.1 kcal/mol  ([3,3] sigmatropic shift)
* C.C=CC(=N)/C=N/C(C)=S, energy change +18.0 kcal/mol  (loss of methane)
* C=C=NC(C)C(=N)C=C.S, energy change +34.6 kcal/mol  (loss of hydrogen sulfide)
* C=CC(=N)C(C)NC(C)=S, energy change -13.4 kcal/mol
* C/C(S)=N/[C@H](C)C1=N[C@@H]1C, energy change +22.2 kcal/mol
* C/C(S)=N/C(C)C#N.C=C, energy change +12.7 kcal/mol  (loss of ethylene)

* * *

Reactions of C=C(P)C=O.NC1PC12CC2
* NC1(C/C(P)=C\O)PC12CC2, energy change -19.2 kcal/mol  (addition)

* * *

Reactions of [O-]c1coc(CO)[s+]1
* O=C1COC2(CO2)S1, energy change -8.3 kcal/mol
* C=C1OC(O)C(=O)S1, energy change -24.1 kcal/mol  ([1,4] shift of a group)
* O=C1CO/C(=C\O)S1, energy change -19.5 kcal/mol  ([1,4] hydrogen shift)
* O=C1CO/C(=C/O)S1, energy change -16.9 kcal/mol  ([1,4] hydrogen shift)
* O=C=CO[C]SCO, energy change +52.7 kcal/mol

* * *

Reactions of C=C=C=NCCl.CC1NC=C1S
* C[C@H]1N[C@H](CC=C=NCCl)C1=S, energy change -47.7 kcal/mol  (addition)
* C[C@H]1N[C@@H](CC=C=NCCl)C1=S, energy change -46.8 kcal/mol  (addition)